Easiest reactions found, calculated (electronic energies, gas phase; products apart; closed-shell steps only; from a machine-learned potential)

product, barrier, reaction energy (kcal/mol)

# C=CC(=S)OCSOC
C=CC(=S)OC=S.CO	53.0 ± 0.7	+4.5 ± 0.6
C=C/C(OC[S-])=[S+]/OC	59.7 ± 2.1	+49.5 ± 2.1
CC=C=S.COSC=O	62.4 ± 2.1	+16.3 ± 0.6
COSCO[C@@]12C[C@@H]1S2	71.7 ± 0.6	+42.1 ± 0.6


# CC(=S)C(=O)C1(O)OCO1
C=O.CC(=S)C(=O)C(=O)O	28.1 ± 0.7	-7.3 ± 0.7
CC(S)=C=O.O=C1OCO1	36.7 ± 0.7	-2.7 ± 0.7
CC(=S)C1(O)OC12OCO2	42.8 ± 0.7	+16.6 ± 0.7
CC(=S)C(=O)C(=O)OCO	44.8 ± 0.7	-24.4 ± 0.7
C=C(S)C(=O)C1(O)OCO1	61.8 ± 0.7	+0.4 ± 0.7


# C=C(C)N(CC)C(C)N
C=C(C)NCC.CC=N	58.1 ± 0.6	+12.7 ± 0.6
C=C.CC(C)=NC(C)N	59.4 ± 0.6	+16.1 ± 0.6
C.C=C(C)N(C=N)CC	83.6 ± 0.7	+5.2 ± 0.6